Calculated relative energies of isomers, kcal/mol (gas phase, electronic energies; best shapes found; ±0.6 kcal/mol)

CCC(SCCN)C(=O)O  0.0
CC[C@@H](O)[C@]1(O)NCCS1  8.8
CCC(O)C(=O)SCCN  9.9

CC(=C=CF)CC=O  0.0
CC1=C=C(F)OCC1  13.7
CC1(C#CF)CCO1  33.3

CC(=O)[C@@]1(C)S[C@H]1C  0.0
C=C(O)C(=C)C(C)S  16.1
C[C@H](S)[C@@]1(C)CC1=O  28.2
C=C1O[C@@]1(C)[C@H](C)S  32.9
CC(=O)C1(C)[SH+][C-]1C  64.4

CCCCC(=O)CCN  0.0
NCCC1CCCCO1  3.8
CCC/C=C(\O)CCN  7.4
CCCCC1(O)CCN1  14.8

C=C(C=N)C(C)(C)C(C)C#N  0.0
C=C1C(N)CC(=C=N)C1(C)C  12.8
CC1(C)[C@]2(C)C(=N)C[C@]12C=N  21.2
C=C(C=N)C(C)(C)C(C)=C=N  24.3

CC1=CC(S)C=CO1  0.0
CC1=C[C@@H]2S[C@@H]2CO1  2.5
C[C@@H]1OC=C[C@H]2S[C@@H]12  4.7
C/C=C/C(S)=C\C=O  6.5
C[C@@]12C=C(S)C[C@@H]1O2  11.9
C=C1OC[C@@H]2[C@@H](S)[C@H]12  16.0
C=C1OC[C@@H]2[C@H](S)[C@H]12  17.1
CC1=CC(/C=C\S)O1  31.5
C=C=CC(S)/C=C\O  33.4